Lowest calculated barriers found (electronic energies, gas phase; products apart; closed-shell steps only; from a machine-learned potential)

Start: C=C1C(=O)OPCC1C
* C=C(C=O)C(C)CP=O, activation energy 208 ± 3 kJ/mol   energy change 68 ± 3 kJ/mol
* C=C1[C@H](C)CP2O[C@@]12O, activation energy 291 ± 3 kJ/mol   energy change 74 ± 3 kJ/mol
* C=C1[C@H](C)CP2O[C@]12O, activation energy 296 ± 3 kJ/mol   energy change 78 ± 3 kJ/mol
* C=C(C(=O)O)C(C)C=P, activation energy 315 ± 3 kJ/mol   energy change 89 ± 3 kJ/mol

Start: C=C1[C@@H](O)CC[C@H]1O
* C[C@]12O[C@H]1CC[C@H]2O, activation energy 273 ± 1 kJ/mol   energy change 20 ± 1 kJ/mol
* C=C1C=CCC1O.O, activation energy 297 ± 1 kJ/mol   energy change 34 ± 1 kJ/mol
* C=CC(O)/C(C)=C/O, activation energy 339 ± 8 kJ/mol   energy change 58 ± 1 kJ/mol
* C=C(C=O)C(O)CC, activation energy 368 ± 1 kJ/mol   energy change 4 ± 1 kJ/mol